Calculated start, saddle point and product (gas phase, no zero-point energy; ±0.6 kcal/mol)

C=C[C@H]1C=C[C@@H](c2ccco2)C=C1 → C=CC1=C[C@@H]2[C@H](C1)[C@@H]2c1ccco1

Reactant (Å):
C -1.361 1.150 0.966
C -0.325 1.596 0.257
C 1.043 0.973 0.300
C 1.143 -0.099 1.351
C 0.105 -0.536 2.061
C -1.297 -0.019 1.898
C 1.438 0.443 -1.041
C 2.458 0.728 -1.889
C 2.304 -0.143 -3.016
C 1.202 -0.887 -2.762
O 0.659 -0.545 -1.563
C -2.207 -1.153 1.478
C -2.772 -1.279 0.280
H -2.321 1.644 0.872
H -0.448 2.443 -0.407
H 1.777 1.755 0.524
H 2.122 -0.538 1.498
H 0.252 -1.326 2.788
H -1.649 0.311 2.884
H 3.224 1.467 -1.728
H 2.927 -0.206 -3.891
H 0.695 -1.665 -3.300
H -2.369 -1.920 2.227
H -2.615 -0.545 -0.499
H -3.393 -2.131 0.048

Transition state (Å), 57 kcal/mol above it:
C -1.256 0.944 0.674
C -0.125 1.738 0.429
C 1.234 1.090 0.413
C 1.241 0.068 1.531
C 0.160 -0.704 1.793
C -1.117 -0.420 1.209
C 1.559 0.483 -0.913
C 2.550 0.693 -1.818
C 2.299 -0.198 -2.911
C 1.174 -0.877 -2.584
O 0.708 -0.478 -1.371
C -2.208 -1.366 1.228
C -3.305 -1.306 0.453
H -2.227 1.249 0.297
H -0.230 2.801 0.272
H 2.006 1.839 0.598
H 2.154 -0.068 2.095
H 0.229 -1.508 2.515
H -1.471 0.869 1.856
H 3.358 1.397 -1.717
H 2.874 -0.315 -3.812
H 0.604 -1.642 -3.077
H -2.100 -2.191 1.923
H -3.433 -0.534 -0.292
H -4.087 -2.045 0.545

Product (Å), at +3 kcal/mol:
C -1.195 0.666 0.926
C -0.128 1.744 1.008
C 1.045 1.658 0.066
C 1.153 1.082 1.470
C 0.814 -0.352 1.621
C -0.464 -0.607 1.290
C 1.017 0.797 -1.124
C 1.776 -0.246 -1.548
C 1.261 -0.635 -2.826
C 0.227 0.202 -3.081
O 0.059 1.082 -2.059
C -1.079 -1.919 1.244
C -2.342 -2.145 0.860
H -1.636 0.603 -0.071
H -0.399 2.726 1.362
H 1.566 2.598 -0.067
H 1.839 1.561 2.153
H 1.532 -1.107 1.910
H -2.006 0.864 1.631
H 2.593 -0.688 -1.006
H 1.610 -1.429 -3.462
H -0.459 0.298 -3.902
H -0.455 -2.754 1.542
H -2.988 -1.334 0.549
H -2.754 -3.143 0.844

Changing bonds at start, saddle and product (Å; atoms numbered as listed): C6-H19 1.10, 1.48, 2.16; C1-H19 2.11, 1.20, 1.09; C2-C4 2.50, 2.42, 1.51